Calculated barriers (gas phase, electronic energies; relative to separate molecules; closed-shell steps only)

CCC(=N)N.SC1=CC1
* CCC(N)=[NH2+].[S-]C1=CC1, Ea = -2.4 ± 0.6 kcal/mol  (hydrogen transfer between molecules)
* CCC(=N)NC1(S)CC1, Ea = 18.4 ± 0.7 kcal/mol  (addition)
* CCC(N)NC1(S)C=C1, Ea = 35.7 ± 0.6 kcal/mol  (addition)

CN=S.NN1CS1
* CNSNN1CS1, Ea = 25.3 ± 2.1 kcal/mol  (addition)

CC(C)(C#CCN)CBr
* CC(C)(Br)CC#CCN, Ea = 61.3 ± 0.8 kcal/mol
* C#CC(C)(C)CBr.C=N, Ea = 78.9 ± 0.6 kcal/mol
* CC(C)(/C=C1\CN1)CBr, Ea = 92.7 ± 0.7 kcal/mol
* C#CCN.CC(C)=CBr, Ea = 107.4 ± 0.7 kcal/mol